Loss of acetaldehyde, calculated barrier and reaction energy (electronic energies, gas phase; products apart; closed-shell steps only; machine-learned potential, ±0.6 kcal/mol)

(barrier, reaction energy; kcal/mol)
CC=C=C=CC(C)O → C#C/C=C/C.CC=O: 42, 7
C/C=N/C(C)(C)C(C)O → CC=O.CCN=C(C)C: 50, 17
C=COC(=O)C(P)CC → CC=O.CCC(P)=C=O: 64, 25
CC=C=C=CC(C)O → C=C=C=CC.CC=O: 83, 16
C/C=C(\C#CCl)C(C)O → C/C=C\C#CCl.CC=O: 85, 15